Calculated start, saddle point and product (electronic energies, gas phase; machine-learned potential, ±0.02 eV)

C/N=C(\C)C1(S)CC1 → C/[NH+]=C(\C)C1([S-])CC1 ([1,4] hydrogen shift)

Start (Å)
C 1.8 1.7 1.0
N 1.4 0.5 0.5
C 0.2 0.2 0.1
C -0.9 1.2 0.2
C -0.1 -1.1 -0.4
S 1.3 -2.3 -0.5
C -1.4 -1.7 -0.1
C -1.1 -1.3 -1.5
H 2.6 2.2 0.3
H 2.3 1.6 2.0
H 1.0 2.5 1.1
H -1.8 0.9 -0.2
H -1.0 1.6 1.2
H -0.6 2.1 -0.4
H 2.1 -1.4 0.1
H -1.5 -2.8 0.1
H -2.1 -1.1 0.5
H -1.6 -0.4 -1.8
H -1.0 -2.0 -2.2

Saddle point (Å), 0.38 eV above the start
C 2.0 1.5 1.0
N 1.4 0.3 0.5
C 0.2 0.2 0.1
C -0.9 1.3 0.2
C -0.1 -1.1 -0.4
S 1.3 -2.2 -0.4
C -1.5 -1.7 -0.2
C -1.2 -1.2 -1.5
H 2.7 1.9 0.3
H 2.5 1.3 2.0
H 1.2 2.3 1.2
H -1.9 0.9 0.1
H -0.9 1.8 1.2
H -0.7 2.0 -0.5
H 1.9 -0.8 0.2
H -1.5 -2.8 -0.0
H -2.2 -1.2 0.4
H -1.6 -0.3 -1.9
H -0.9 -1.9 -2.3

Product (Å), 0.29 eV from the start
C 2.0 1.6 1.0
N 1.4 0.4 0.4
C 0.2 0.2 0.1
C -0.9 1.2 0.2
C -0.1 -1.2 -0.4
S 1.3 -2.3 -0.5
C -1.5 -1.7 -0.1
C -1.2 -1.3 -1.5
H 2.7 1.9 0.3
H 2.5 1.4 1.9
H 1.2 2.3 1.1
H -1.8 0.9 -0.1
H -1.0 1.6 1.3
H -0.6 2.1 -0.4
H 1.9 -0.5 0.3
H -1.5 -2.8 0.1
H -2.2 -1.1 0.5
H -1.7 -0.3 -1.8
H -1.0 -2.0 -2.2

Changing bonds at start, saddle and product (Å; atoms numbered as listed): S6-H15 1.34, 1.65, 2.01; N2-H15 2.07, 1.27, 1.07